Computed reactions and barriers (electronic energies, gas phase; products apart, ions in contact; machine-learned potential, ±0.6 kcal/mol)

reactant: CCCC/[CH:2]=N/C=[CH2:1]
product: CCCC[CH:2]1N=C[CH2:1]1
bonds: formed C1–C2
reaction energy: 7.3 kcal/mol
barrier: 40.2 kcal/mol


reactant: C[C@:1]1([Cl:2])O[C@@H](N)C(=N)[NH:3]1
product: C[C:1]1=[N:3]C(=N)C(N)O1.[ClH:2]
bonds: broken C1–Cl2, N3–H4; formed Cl2–H4
reaction energy: 10.3 kcal/mol
barrier: 16.1 kcal/mol

reactant: C[C@@:1]1([Cl:2])NC(=[NH:3])[C@H:4]([NH2:5])[O:6]1
product: C[C:1](NC(=[NH2+:3])[CH:4]=[NH:5])=[O:6].[Cl-:2]
bonds: broken C1–Cl2, C4–O6, N5–H7; formed N3–H7
reaction energy: -4.8 kcal/mol
barrier: 46.0 kcal/mol

reactant: C[C@]1(Cl)O[C@@H](N)C(=[NH:2])[NH:1]1
product: C[C@]1(Cl)O[C@@H](N)C([NH2:2])=[N:1]1
bonds: broken N1–H3; formed N2–H3
reaction energy: -4.5 kcal/mol
barrier: 52.7 kcal/mol

reactant: N=C1N[C@:2](Cl)([CH3:1])[O:3][C@H]1N
product: N=C(N[C:2](Cl)=[CH2:1])C(N)[OH:3]
bonds: broken C1–H4, C2–O3; formed O3–H4
reaction energy: 21.6 kcal/mol
barrier: 83.6 kcal/mol